Calculated reactions and barriers (gas phase, no zero-point energy; products apart; closed-shell steps only; ±0.6 kcal/mol)

Nc1ccc([C@@H]2[C@H](C[OH:3])CC[CH:1]=[CH:2]2)cc1>>Nc1ccc([C@@H]2[C@H]3CC[C@@H:1]([CH2:2]2)[O:3]C3)cc1
broken O3–H4; formed C1–O3, C2–H4
ΔE -5 kcal/mol; barrier 69 kcal/mol

Nc1ccc([C@@H:2]2C=[CH:1]CC[C@@H:3]2[CH2:4]O)cc1>>Nc1ccc(/[CH:2]=C/[CH2:1]CC/[CH:3]=[CH:4]\O)cc1
broken C2–C3, C4–H5; formed C1–H5
ΔE +16 kcal/mol; barrier 71 kcal/mol

C[C:1](F)([OH:2])[O:3][CH2:4][Cl:5]>>C[C:1](F)=[O:2].[ClH:5].[O:3]=[CH2:4]
broken C1–O3, O2–H6, C4–Cl5; formed Cl5–H6
ΔE +20 kcal/mol; barrier 30 kcal/mol

C[C:1](OCCl)([OH:2])[F:3]>>C[C:1](OCCl)=[O:2].[FH:3]
broken C1–F3, O2–H4; formed F3–H4
ΔE 0 kcal/mol; barrier 34 kcal/mol

C[C:1](F)([OH:2])[O:3]CCl>>C[C:1](F)=[O:2].ClC[OH:3]
broken C1–O3, O2–H4; formed O3–H4
ΔE +5 kcal/mol; barrier 45 kcal/mol

O[C:2](OCCl)([CH3:1])[F:3]>>O[C:2](OCCl)=[CH2:1].[FH:3]
broken C1–H4, C2–F3; formed F3–H4
ΔE +26 kcal/mol; barrier 50 kcal/mol

O[C:2](F)([CH3:1])[O:3]CCl>>ClC[OH:3].O[C:2](F)=[CH2:1]
broken C1–H4, C2–O3; formed O3–H4
ΔE +30 kcal/mol; barrier 68 kcal/mol

C[C:1](O)([F:2])[O:3][CH2:4]Cl>>C[C:1](O)=[O:3].Cl[CH2:4][F:2]
broken C1–F2, O3–C4; formed F2–C4
ΔE +2 kcal/mol; barrier 78 kcal/mol

C[O:1][C:2]1([OH:3])NCN1CN>>C[OH:1].NCN1CN[C:2]1=[O:3]
broken O1–C2, O3–H4; formed O1–H4
ΔE -2 kcal/mol; barrier 37 kcal/mol

CO[C:1]1([OH:2])N(CN)C[NH:3]1>>CO[C:1](N(CN)C[NH2:3])=[O:2]
broken C1–N3, O2–H4; formed N3–H4
ΔE -35 kcal/mol; barrier 44 kcal/mol

CO[C:1]1(O)[NH:2][CH2:3][N:4]1CN>>CO/[C:1](O)=[N:4]/CN.[NH:2]=[CH2:3]
broken C1–N2, C3–N4
ΔE +2 kcal/mol; barrier 56 kcal/mol

COC1(O)NC[N:1]1[CH2:2][NH2:3]>>COC1(O)NC[NH:1]1.[CH2:2]=[NH:3]
broken N1–C2, N3–H4; formed N1–H4
ΔE +23 kcal/mol; barrier 73 kcal/mol

NC1=C[O:1][C:2]1=C=C[SiH3]>>NC(C=[O:1])=[C:2]=C=C[SiH3]
broken O1–C2
ΔE -26 kcal/mol; barrier 23 kcal/mol

[SiH3][CH:4]=C=[C:3]1OC=[C:2]1[NH2:1]>>[SiH3][CH2:4]C#[C:3]OC=[C:2]=[NH:1]
broken N1–H5, C2–C3; formed C4–H5
ΔE +12 kcal/mol; barrier 54 kcal/mol

N[C:1]1=[CH:2]OC1=C=C[SiH3]>>N[CH:1]1C(=C=C[SiH3])O[C:2]1
broken C2–H3; formed C1–H3
ΔE +38 kcal/mol; barrier 59 kcal/mol

[SiH3]C=C=[C:3]1OC=[C:2]1[NH2:1]>>[SiH3]C=C=[CH:3]OC=[C:2]=[NH:1]
broken N1–H4, C2–C3; formed C3–H4
ΔE +3 kcal/mol; barrier 93 kcal/mol